Calculated relative energies of isomers, kJ/mol (gas phase, electronic energies; best shapes found; machine-learned potential, ±3 kJ/mol)

C[C@@H]1CO[C@@H](C)N=C1N < CC1=C(N)NC(C)OC1 < C/C=N/C(N)=C(/C)CO < C=CN/C(N)=C(/C)CO < C=COCC(C)=C(N)N < CC1=C([NH-])[NH2+]C(C)OC1 < CC1=C([NH3+])[N-]C(C)OC1
0, 32, 89, 111, 115, 209, 233

C[SiH2]C(O)(/C=C/O)C(N)=O < C[SiH2]/C(O)=C\C(O)=C(/N)O < C[SiH2][C@@]1(O)C=C(O)[C@@]1(N)O
0, 82, 119